Calculated start, saddle point and product (electronic energies, gas phase; from a machine-learned potential, ±3 kJ/mol)

BC1C(=S)N(C)ON1OC → BSC(/C=N\OC)=[N+](\C)[O-]

Start (Å)
B 0.41 -2.01 -1.47
C -0.56 -1.10 -0.64
C -0.64 0.39 -0.92
S -0.48 1.17 -2.36
N -0.88 0.94 0.26
C -1.13 2.29 0.65
O -1.03 -0.02 1.31
N -0.46 -1.23 0.83
O 0.88 -1.29 1.25
C 1.76 -0.25 0.81
H 0.65 -1.70 -2.58
H 0.80 -3.02 -0.99
H -1.55 -1.51 -0.90
H -1.07 2.89 -0.26
H -2.13 2.37 1.08
H -0.39 2.62 1.37
H 2.73 -0.54 1.19
H 1.80 -0.17 -0.28
H 1.47 0.71 1.23

Saddle point (Å), 110 kJ/mol above the start
B 0.37 -1.84 -1.61
C -0.45 -1.15 -0.45
C -0.62 0.35 -0.67
S 0.04 1.21 -1.91
N -1.34 0.90 0.35
C -1.32 2.33 0.65
O -1.82 0.11 1.24
N -0.14 -1.56 0.91
O 1.11 -1.30 1.33
C 1.96 -0.36 0.66
H -0.03 -1.69 -2.72
H 1.28 -2.55 -1.38
H -1.47 -1.55 -0.57
H -1.36 2.89 -0.28
H -2.19 2.53 1.27
H -0.41 2.58 1.20
H 2.92 -0.46 1.15
H 2.07 -0.59 -0.40
H 1.59 0.66 0.78

Product (Å), -113 kJ/mol from the start
B 0.51 -1.30 -2.50
C -0.90 -1.27 0.30
C -0.61 0.05 -0.28
S 0.19 0.31 -1.82
N -1.04 1.09 0.41
C -0.87 2.47 -0.04
O -1.56 0.94 1.56
N -0.08 -2.15 0.74
O 1.27 -1.80 0.81
C 1.54 -0.51 1.37
H 1.05 -1.25 -3.55
H 0.21 -2.29 -1.93
H -1.94 -1.59 0.33
H -1.03 2.55 -1.11
H -1.59 3.05 0.51
H 0.14 2.79 0.20
H 2.38 -0.65 2.05
H 1.82 0.21 0.60
H 0.68 -0.15 1.94

Changing bonds at start, saddle and product (Å; atoms numbered as listed): B1-C2 1.56, 1.58, 3.13; O7-N8 1.42, 2.39, 3.52; B1-S4 3.42, 3.08, 1.77


C[C@H](C=S)[C@@](C)(C#N)NN → C[C@@H]1[C@@H]([S-])[NH2+]N[C@]1(C)C#N (ring closure (ring of 5))

Start (Å)
C 1.67 0.60 -1.27
C 0.70 0.87 -0.12
C 1.38 0.58 1.18
S 1.41 1.59 2.45
C -0.63 0.07 -0.28
C -1.63 0.42 0.83
C -1.23 0.49 -1.57
N -1.73 0.80 -2.56
N -0.39 -1.37 -0.43
N -0.08 -1.96 0.83
H 1.94 -0.45 -1.31
H 2.57 1.19 -1.14
H 1.22 0.87 -2.23
H 0.41 1.92 -0.11
H 1.91 -0.36 1.24
H -2.58 -0.07 0.65
H -1.23 0.10 1.79
H -1.79 1.50 0.87
H -1.21 -1.80 -0.84
H -0.91 -2.28 1.32
H 0.51 -2.76 0.65

Saddle point (Å), 42 kJ/mol above the start
C 1.60 0.60 -1.30
C 0.65 0.71 -0.11
C 1.26 0.04 1.13
S 1.05 0.65 2.69
C -0.72 0.06 -0.38
C -1.80 0.59 0.58
C -1.18 0.29 -1.76
N -1.57 0.49 -2.83
N -0.48 -1.39 -0.25
N 0.25 -1.55 0.95
H 1.73 -0.45 -1.59
H 2.58 1.00 -1.03
H 1.23 1.15 -2.16
H 0.49 1.76 0.14
H 2.22 -0.43 0.91
H -2.73 0.04 0.44
H -1.45 0.51 1.61
H -1.99 1.64 0.38
H -1.36 -1.89 -0.20
H -0.29 -1.49 1.82
H 0.81 -2.39 0.92

Product (Å), 30 kJ/mol from the start
C 1.59 0.68 -1.30
C 0.64 0.68 -0.11
C 1.20 -0.16 1.06
S 1.09 0.46 2.71
C -0.73 0.05 -0.41
C -1.83 0.60 0.51
C -1.15 0.20 -1.81
N -1.51 0.34 -2.90
N -0.46 -1.40 -0.21
N 0.28 -1.43 1.02
H 1.70 -0.33 -1.71
H 2.56 1.04 -0.99
H 1.22 1.33 -2.10
H 0.49 1.69 0.26
H 2.19 -0.53 0.80
H -2.75 0.03 0.39
H -1.48 0.57 1.55
H -2.03 1.64 0.26
H -1.33 -1.91 -0.07
H -0.25 -1.31 1.89
H 0.83 -2.28 1.07

Bond lengths, start to saddle to product (Å; atoms in order): C3-N10 2.95, 1.89, 1.57